[R]C=C=O with formic acid (addition): calculated barriers for 7 substituents R (gas phase, no zero-point energy; relative to separate molecules; lowest routes found; ±0.4 kcal/mol)

R = vinyl: C=CC=C=O.O=CO → C=CC#COC(O)O

| R | barrier relative to R = H (kcal/mol) | reaction energy (kcal/mol) |
|---|---|---|
| isopropenyl | -1.9 | +31.4 |
| methoxy | -2.0 | +28.7 |
| H | 0.0 | +33.4 |
| vinyl | -2.3 | +31.0 |
| hydroxymethyl | -1.3 | +31.5 |
| 2-hydroxyethyl | -1.3 | +28.2 |
| dihydroxyboryl | +1.0 | +33.5 |
(R = H: 48.2 kcal/mol)